Computed reactions, easiest found (gas phase, no zero-point energy; relative to the pair in contact; products in contact; ±0.5 kcal/mol)

Reactant: C=C=CS(C)(=O)=O.[BH4-]
Product: B.C=CC=S(C)(=O)[O-]
Barrier: 11.0 kcal/mol
Reaction energy: -5.7 kcal/mol

Reactant: C=C=CS(C)(=O)=O.[BH4-]
Product: B.C#CC.CS(=O)[O-]
Barrier: 37.9 kcal/mol
Reaction energy: +9.9 kcal/mol

Reactant: C=C=CS(C)(=O)=O.[BH4-]
Product: B.C.C=C=CS(=O)[O-]
Barrier: 38.3 kcal/mol
Reaction energy: +6.9 kcal/mol


Reactant: C=C=CCl.C=[O+]C
Product: [CH2+]/C(=C/Cl)COC
Barrier: 2.5 kcal/mol
Reaction energy: -24.1 kcal/mol

Reactant: C=C=CCl.C=[O+]C
Product: C=[O+]CC/C=C/Cl
Barrier: 7.7 kcal/mol
Reaction energy: -35.7 kcal/mol

Reactant: C=C=CCl.C=[O+]C
Product: C#CC(Cl)C[OH+]C
Barrier: 9.7 kcal/mol
Reaction energy: -13.8 kcal/mol